Loss of formaldehyde, calculated reaction energy and barrier (gas phase, electronic energies; products apart; closed-shell steps only; from a machine-learned potential)

(reaction energy, barrier; eV)
- C=COC(=O)CCO → C=COC(=C)O.C=O: 2.00 ± 0.01, 2.14 ± 0.01
- NCC(Cl)(CO)NN → C=O.NCC(Cl)NN: 0.99 ± 0.02, 4.42 ± 0.02
- CC#C/C(=C/SC)CO → C=O.CC#C/C=C/SC: 0.89 ± 0.03, 3.37 ± 0.03
- C/N=C(\N)NCO → C=O.CN=C(N)N: 0.92 ± 0.02, 2.42 ± 0.02
- BOC(CC)(CO)C(=N)O → BO/C(CC)=C(\N)O.C=O: 1.35 ± 0.03, 1.96 ± 0.03
- C=C(C)CC(C)CO → C=C(C)CCC.C=O: 0.90 ± 0.01, 4.10 ± 0.01
- C=C[SiH2]OC=O → C=C[SiH]=O.C=O: 2.05 ± 0.02, 2.61 ± 0.02
- COC/C=N/N → C=CNN.C=O: 0.70 ± 0.02, 2.46 ± 0.02
- BOC(CC)(CO)C(=N)O → BO/C(CC)=C(/N)O.C=O: 1.33 ± 0.03, 1.83 ± 0.03
- COC(=O)/C=N/N → C=O.N/N=C/[C]O: 3.63 ± 0.02, 4.49 ± 0.02
- C#CN(CO)C(=C)S → C#CNC(=C)S.C=O: 0.72 ± 0.02, 2.20 ± 0.02
- N/N=C/CCO → C=CNN.C=O: 1.28 ± 0.02, 1.87 ± 0.02
- CC(Cl)/C(=C/CO)CC=O → C=C(/C=C\O)C(C)Cl.C=O: 1.19 ± 0.03, 2.87 ± 0.03
- OCCCOCCl → C=O.OCCCCl: 0.51 ± 0.02, 3.33 ± 0.02
- OCC1C=C(O)P1CF → C=O.OC1C=CP1CF: 1.17 ± 0.03, 2.43 ± 0.03